Isomers by computed energy, kcal/mol (gas phase, no zero-point energy; best shapes found; ±0.6 kcal/mol)

CC(=O)/C(F)=C\N  0.0
CC(=O)/C(F)=C/N  1.1
CC1=C(F)C(N)O1  32.9

C=C(CC)C(C)(C)CN  0.0
CC(C)(N)CC1(C)CC1  3.0
CC[C@]1(C)[C@H](N)C1(C)C  3.3
CC(C)(CN)C1(C)CC1  6.1

C=CC#CCCF  0.0
C#C/C(C)=C\CF  0.2
CC=C=C=CCF  9.3
C/C=C(\F)C1=CC1  15.6

C/C=C/C(=C\C)C(C)=S  0.0
C/C=C\C(=C\C)C(C)=S  2.0
CC(=S)C1=C[C@H](C)[C@@H]1C  3.9